Addition: 15 computed examples (gas phase, no zero-point energy; relative to separate molecules; closed-shell steps only)

(barrier, reaction energy; kcal/mol)
C=C(O)CCC.CSOC=C=O → CCCC(=O)CC(=O)COSC: 11.5 ± 0.8, -47.8 ± 0.8
C=N/C=C\S.O=CC(=O)CO → C=N[C@H](C=S)[C@H](O)C(=O)CO: 20.5 ± 0.8, -16.2 ± 0.8
C=C(C)SCC.[SiH3]C1=CCO1 → C=C(CC1([SiH3])CCO1)SCC: 33.1 ± 0.8, -24.9 ± 0.8
CC#CN(O)S.SN1CNCO1 → C/C=C(/SN1CNCO1)N(O)S: 36.8 ± 0.9, -43.6 ± 0.8
C=C(S)C(C)F.P/C=C\CC=S → C[C@H](F)C(=S)C[C@@H](CP)CC=S: 21.7 ± 0.8, -25.8 ± 0.8
C=C(F)C(C)Cl.SC1=COPC1 → C[C@H](Cl)[C@](C)(F)[C@@H]1OPCC1=S: 20.5 ± 0.8, -28.9 ± 0.9
C#CC(S)C=C.CC1(O)CNS1 → C=C[C@H](S)/C=C/O[C@]1(C)CNS1: 53.3 ± 0.8, -29.5 ± 0.8
C1NC2CN1N2.CC=C=CN=S → C/C=C/C=N/SN1CN2CC1N2: 24.7 ± 0.8, -47.8 ± 0.8
C=C=C(N)CO.C[Si](N)(O)C=O → C=C(C(=N)CO)[C@H](O)[Si@](C)(N)O: 7.2 ± 0.8, -41.1 ± 0.8
C=C(F)ON.O=C1PCC1=S → CC(F)(ON)OC1=PCC1=S: 18.8 ± 0.8, -32.4 ± 0.8
C=CNC(=C)C.CNC1=NC1 → C=C(C)N[C@H](C)[C@@]1(NC)C=N1: 44.0 ± 0.8, -13.2 ± 0.8
NC1=NOSS1.O=c1onc(O)s1 → OC1=NOC(O)(NC2=NOSS2)S1: 47.0 ± 0.9, 7.0 ± 0.9
CB(O)C(C)=O.OC1C=C(Br)C1 → CB(O)[C@](C)(O)[C@@]1(Br)C=C(O)C1: 40.0 ± 0.9, -20.1 ± 0.8
C=C(CC)N1C2N=S21.CC1(F)N=C1N → CCC(C)(N1C2N=S21)N1C(=N)C1(C)F: 34.0 ± 1.0, -11.5 ± 1.0
C=N/C=C\S.O=CC(=O)CO → C/N=C/C(S)C(=O)C(=O)CO: 47.9 ± 2.1, -25.8 ± 0.8